Isomers, calculated energies in kcal/mol (gas phase, electronic energies; best shapes found; machine-learned potential, ±0.5 kcal/mol)

CC1C[SiH2]ON1 < C/C(C[SiH3])=N\O < CC(C[SiH3])N=O
0, 24, 43